[1,4] shift of a group: 5 computed examples (electronic energies, gas phase; closed-shell steps only)

(reaction energy, barrier; kJ/mol)
NC(N)N=C=C=O | NC=[N+]=C=C(N)[O-] | -73 ± 2 | 92 ± 2
CCC1ONC1=C=S | CC/C=C1\[C]SON1 | +23 ± 2 | 163 ± 9
C=C1N[C@@H](F)O[C@@H]1F | FC[C-]1[NH+]=COC1F | +163 ± 2 | 264 ± 2
C[C@@H](N)[C@@]1(CCl)CO1 | C[C@H]1[NH2+]C[C@]1([O-])CCl | +129 ± 2 | 277 ± 2
C=C(CBr)OC(C)C | C[CH-]/[O+]=C(\CC)CBr | +193 ± 2 | 357 ± 2